[R]c1ccccn1 with hydrogen chloride (addition): computed barriers for 8 substituents R (gas phase, electronic energies; relative to separate molecules; lowest routes found; machine-learned potential, ±0.7 kcal/mol)

R = cyano: Cl.N#Cc1ccccn1 → N#CC1=CC(Cl)CC=N1

R,barrier / kcal/mol,reaction energy / kcal/mol
ethyl,46.8,13.6
4-pyridyl,48.9,13.7
fluoromethyl,49.1,13.8
silyl,50.3,12.9
H,50.3,14.3
dihydroxyboryl,51.1,13.9
methoxycarbonyl,53.5,14.4
cyano,53.9,14.3